[R]CC(OC)OC (loss of methane): computed barriers against R (gas phase, electronic energies; closed-shell steps only; lowest routes found)

R = dimethylamino: COC(CN(C)C)OC → C.COC(=O)CN(C)C

barrier, kcal/mol
COC(CC(C)C)OC → C.COC(=O)CC(C)C: 86.7 ± 2.0
COC(CCCO)OC → C.COC(=O)CCCO: 87.1 ± 2.0
COC(CCC#N)OC → C.COC(=O)CCC#N: 87.6 ± 2.1
COC(C[Si](C)(C)C)OC → C.COC(=O)C[Si](C)(C)C: 88.0 ± 2.1
COC(CCN)OC → C.COC(=O)CCN: 88.0 ± 2.1
COC(CCC(C)=O)OC → C.COC(=O)CCC(C)=O: 88.2 ± 2.0
COC(CC(C)(C)C)OC → C.COC(=O)CC(C)(C)C: 88.3 ± 2.0
COC(CCCl)OC → C.COC(=O)CCCl: 88.6 ± 2.1
COC(COC(F)(F)F)OC → C.COC(=O)COC(F)(F)F: 88.9 ± 2.1
COC(Cc1ccncc1)OC → C.COC(=O)Cc1ccncc1: 89.1 ± 2.2
COC(CN(C)C)OC → C.COC(=O)CN(C)C: 90.2 ± 2.1
COC(CC(F)(F)F)OC → C.COC(=O)CC(F)(F)F: 91.5 ± 2.1
COC(CP(C)C)OC → C.COC(=O)CP(C)C: 96.9 ± 0.7
COC(CC(=O)O)OC → C.COC(=O)CC(=O)O: 97.3 ± 0.4
CCCC(OC)OC → C.CCCC(=O)OC: 97.9 ± 0.3
C=C(C)CC(OC)OC → C.C=C(C)CC(=O)OC: 98.1 ± 0.4
C=CCC(OC)OC → C.C=CCC(=O)OC: 98.6 ± 0.3
COC(CCC(=O)O)OC → C.COC(=O)CCC(=O)O: 99.2 ± 0.5
C=CCCC(OC)OC → C.C=CCCC(=O)OC: 99.3 ± 0.4
COC(C)OC → C.COC(C)=O: 99.5 ± 0.2
COC(CS(C)(=O)=O)OC → C.COC(=O)CS(C)(=O)=O: 101.1 ± 0.7